Calculated reactions and barriers (electronic energies, gas phase; products apart; ±0.6 kcal/mol)

BC[N:1](C(C)C)[CH2:2][OH:3]>>BC[NH:1]C(C)C.[CH2:2]=[O:3]
broken N1–C2, O3–H4; formed N1–H4
Ea = 36.6 kcal/mol   energy change 15.6 kcal/mol

CC(C)N([CH2:2][BH2:1])[CH2:3]O>>CC(C)N([CH3:2])[CH:3](O)[BH2:1]
broken B1–C2, C3–H4; formed B1–C3, C2–H4
Ea = 68.4 kcal/mol   energy change 2.6 kcal/mol

B[CH2:1][N:2](C(C)C)[CH2:3]O>>B/[CH:1]=[N:2]\C(C)C.O[CH3:3]
broken C1–H4, N2–C3; formed C3–H4
Ea = 82.9 kcal/mol   energy change 19.0 kcal/mol